Computed reactions, easiest found (gas phase, no zero-point energy; products apart; from a machine-learned potential)

reactant: OC[Si@@H]1[C@@H]2NC[C@H]1N2
product: OC[SiH-]C1CNC=[NH+]1
barrier: 118 ± 2 kJ/mol
reaction energy: 87 ± 2 kJ/mol

reactant: OC[Si@@H]1[C@@H]2NC[C@H]1N2
product: O[Si@H]1C[C@H]2CN[C@@H]1N2
barrier: 220 ± 9 kJ/mol
reaction energy: -272 ± 2 kJ/mol

reactant: OC[Si@@H]1[C@@H]2NC[C@H]1N2
product: O[Si@@H]1C[C@@H]2NC[C@H]1N2
barrier: 221 ± 9 kJ/mol
reaction energy: -279 ± 2 kJ/mol

reactant: OC[Si@@H]1[C@@H]2NC[C@H]1N2
product: N[C@@H]1CN=C[Si@H]1CO
barrier: 244 ± 2 kJ/mol
reaction energy: -72 ± 2 kJ/mol

reactant: CCCC1=CO[C@@H]2N=C2[C@H]1C
product: CCC[C@@]1(C=O)[C@H](C)[C@]12C=N2
barrier: 184 ± 3 kJ/mol
reaction energy: 68 ± 3 kJ/mol

reactant: CCCC1=CO[C@@H]2N=C2[C@H]1C
product: C/C=C(\C=O)CCC.C1=CN=1
barrier: 260 ± 3 kJ/mol
reaction energy: 236 ± 3 kJ/mol

reactant: C#CCC/[O+]=C(\O)CCC#N
product: C#CCCOC(=O)CCC#[NH+]
barrier: 83 ± 3 kJ/mol
reaction energy: 6 ± 3 kJ/mol

reactant: C#CCC/[O+]=C(\O)CCC#N
product: C#CCC[OH+]C(=O)CCC#N
barrier: 138 ± 3 kJ/mol
reaction energy: 69 ± 3 kJ/mol

reactant: C#CCC/[O+]=C(\O)CCC#N
product: C#CCC[OH+]/C(O)=C/CC#N
barrier: 327 ± 3 kJ/mol
reaction energy: 138 ± 3 kJ/mol

reactant: CB(N)CC1=CCC1
product: C=CC(=C)CB(C)N
barrier: 157 ± 2 kJ/mol
reaction energy: -41 ± 2 kJ/mol

reactant: CB(N)CC1=CCC1
product: C=C1CCC1.CB=N
barrier: 215 ± 2 kJ/mol
reaction energy: 138 ± 2 kJ/mol

reactant: CB(N)CC1=CCC1
product: NB1CC2(CCC2)C1
barrier: 282 ± 9 kJ/mol
reaction energy: 31 ± 2 kJ/mol

reactant: CB(N)CC1=CCC1
product: CB1C[C@@H]2CC[C@H]2N1
barrier: 380 ± 2 kJ/mol
reaction energy: 51 ± 2 kJ/mol